[1,3] hydrogen shift: 10 computed examples (electronic energies, gas phase; closed-shell steps only)

reaction energy, barrier in kcal/mol
COC(=O)C(=O)CC=O>>COC(=O)C(=O)/C=C/O  1.8 ± 0.4  60.4 ± 0.4
O=C(CCO)CC(=O)B(O)O>>O=C(/C=C(\O)B(O)O)CCO  -6.0 ± 0.8  63.0 ± 0.8
C=C(C)NSC(C)=O>>C=C(C)NSC(=C)O  18.6 ± 0.6  71.7 ± 0.6
CN/C=C(\CN)N(C)N>>C/N=C/C(CN)N(C)N  -3.8 ± 0.6  64.3 ± 0.7
N#CC(=O)CC(=O)F>>N#C/C(O)=C\C(=O)F  2.4 ± 0.6  62.9 ± 0.6
O=C(F)CC(=O)CO>>O=C(F)/C=C(\O)CO  -1.6 ± 0.6  60.9 ± 0.6
COCC(=O)CC=O>>COC/C(O)=C/C=O  -5.2 ± 0.3  60.2 ± 0.3
N#CC(=O)CC(=O)Br>>N#CC(=O)/C=C(\O)Br  2.7 ± 0.6  66.2 ± 0.6
COC(=O)C(=O)CC(=O)C(=O)OC>>COC(=O)C(=O)/C=C(/O)C(=O)OC  4.4 ± 0.5  63.4 ± 0.5
O=CCC(=O)C(F)(F)F>>O=C/C=C(\O)C(F)(F)F  -6.0 ± 0.6  63.3 ± 0.6